Computed reactions and their energies (gas phase, electronic energies; reactants and products apart; closed-shell steps only; from a machine-learned potential, ±3 kJ/mol)

reactant: C[CH:1]([NH2:2])[O:3]C=[C:4]=C=C=S
product: C[CH:1]=[NH:2].S=C=C=[CH:4]C=[O:3]
bonds: broken C1–O3, N2–H5; formed C4–H5
reaction energy: +14 kJ/mol

reactant: C[CH:1]([NH2:2])[O:3]C=C=C=C=S
product: C[CH:1]=[NH:2].S=C=C=C=C[OH:3]
bonds: broken C1–O3, N2–H4; formed O3–H4
reaction energy: +80 kJ/mol

reactant: N[CH:2]([CH3:1])[O:3]C=[C:4]=C=C=S
product: N[CH:2]=[CH2:1].S=C=C=[CH:4]C=[O:3]
bonds: broken C1–H5, C2–O3; formed C4–H5
reaction energy: +27 kJ/mol

reactant: N[CH:2]([CH3:1])[O:3]C=C=C=C=S
product: N[CH:2]=[CH2:1].S=C=C=C=C[OH:3]
bonds: broken C1–H4, C2–O3; formed O3–H4
reaction energy: +93 kJ/mol

reactant: C[CH:1](N)[O:2][CH:3]=C=[C:4]=C=S
product: C[C:1](N)=[O:2].S=C=[CH:4]C#[CH:3]
bonds: broken C1–H5, O2–C3; formed C4–H5
reaction energy: -48 kJ/mol

* * *

reactant: CCC[CH:2](/C=C\[CH3:1])[NH2:3]
product: CCC/[CH:2]=C/C=[CH2:1].[NH3:3]
bonds: broken C1–H4, C2–N3; formed N3–H4
reaction energy: +47 kJ/mol

reactant: CC[CH2:3][CH:2](N)/C=C\[CH3:1]
product: CC[CH3:3].N/[CH:2]=C/C=[CH2:1]
bonds: broken C1–H4, C2–C3; formed C3–H4
reaction energy: +64 kJ/mol

reactant: C/C=[CH:1]\[CH:2](CCC)[NH2:3]
product: CC=[CH2:1].CCC[CH:2]=[NH:3]
bonds: broken C1–C2, N3–H4; formed C1–H4
reaction energy: +77 kJ/mol

reactant: C/C=C\[CH:1]([NH2:2])[CH2:3]CC
product: C/C=C\[CH:1]=[NH:2].CC[CH3:3]
bonds: broken C1–C3, N2–H4; formed C3–H4
reaction energy: +62 kJ/mol

* * *

reactant: C[NH:2]/C(N)=C(/N)C=[CH2:1]
product: C/[N:2]=C(N)/C(N)=C\[CH3:1]
bonds: broken N2–H3; formed C1–H3
reaction energy: -39 kJ/mol

reactant: C=C/C(N)=C(/[NH2:1])[NH:2]C
product: C=C/C(N)=C(/[NH3+:1])[N-:2]C
bonds: broken N2–H3; formed N1–H3
reaction energy: +150 kJ/mol

reactant: CN/C(N)=C(\C=[CH2:1])[NH2:2]
product: C/[NH+]=C(N)\C(=C\[CH3:1])[NH-:2]
bonds: broken N2–H3; formed C1–H3
reaction energy: +84 kJ/mol

* * *

reactant: C/[C:3](C=O)=[CH:4]\Cl.CCN1C([CH3:2])=[N:1]1
product: CCN1C(=[CH2:2])[N:1]1[C:3](C)(C=O)[CH2:4]Cl
bonds: broken C2–H5; formed N1–C3, H5–C4
reaction energy: -55 kJ/mol

reactant: C/C([CH:3]=O)=[CH:4]\Cl.CCN1[N:1]=[C:2]1C
product: CCN1[N:1]([C@@H:4](Cl)C(C)=[C:3]=O)[C@H:2]1C
bonds: broken C3–H5; formed N1–C4, C2–H5
reaction energy: -100 kJ/mol

* * *

reactant: C/C=C(\C)[C@H]1[C@H](C)[CH2:3][C:2](=O)[CH2:1]1
product: C/C=C(\C)[C@@H]([C@H](C)[CH:3]=[C:2]=O)[CH3:1]
bonds: broken C1–C2, C3–H4; formed C1–H4
reaction energy: +104 kJ/mol

reactant: C/[CH:1]=[C:2](\C)[C@@H]1CC(=O)C[C@H]1[CH3:3]
product: C[C@H:1]1[C@H:2](C)[C@@H]2CC(=O)C[C@H]2[CH2:3]1
bonds: broken C3–H4; formed C1–C3, C2–H4
reaction energy: -32 kJ/mol

* * *

reactant: CC1=[CH:1][CH2:2]C=C(N)C1=O
product: CC1=C([O-])C(=[NH2+])C=[CH:2][CH2:1]1
bonds: broken C2–H3; formed C1–H3
reaction energy: +81 kJ/mol

reactant: CC1=C[CH2:1][CH:2]=C(N)C1=O
product: CC1=C([O-])C(=[NH2+])[CH2:2][CH:1]=C1
bonds: broken C1–H3; formed C2–H3
reaction energy: +87 kJ/mol

reactant: CC1=CC[CH:1]=C([NH2:2])C1=O
product: CC1=CC[CH2:1]C(=[NH:2])C1=O
bonds: broken N2–H3; formed C1–H3
reaction energy: +27 kJ/mol

reactant: CC1=C[CH2:1]C=C(N)C1=[O:2]
product: Cc1c[cH:1]cc(N)c1[OH:2]
bonds: broken C1–H3; formed O2–H3
reaction energy: -54 kJ/mol